Hydrogen shift, calculated reaction energy and barrier (electronic energies, gas phase; closed-shell steps only; from a machine-learned potential)

(reaction energy, barrier; kJ/mol)
NCC(=S)C1CNCN1>>NC/C([S-])=C1/C[NH2+]CN1  137 ± 3  269 ± 3
OCC1=COCS1>>OCC1=[S+][CH-]OC1  165 ± 2  288 ± 2
COC1=COCC1C>>COC1=C[OH+]C[C-]1C  306 ± 2  339 ± 1
O=C1CCC12CCNC2>>O=C1CCC12[CH-]C[NH2+]C2  269 ± 3  310 ± 3
CN1C=C(C(C)(C)Cl)SC1>>C[N+]1=CSC(C(C)(C)Cl)[CH-]1  104 ± 3  249 ± 3
C1=CNCCN=1>>C1#[N+][CH-]CNC1  46 ± 2  201 ± 2
NC1=NC(=O)CC1=O>>NC1=[NH+]C(=O)C=C1[O-]  34 ± 2  342 ± 3
OC[CH+]c1ccccc1>>[OH+]=CC=C1C=CCC=C1  -19 ± 2  291 ± 2
BOC1=CBOC(C)C1>>BOC1=CC(C)[OH+][BH-]=C1  229 ± 3  286 ± 3
C#CC(=O)C1CCNC1>>C#CC(=O)C1[CH-]C[NH2+]C1  290 ± 3  315 ± 3
O=C1COCC=NO1>>[O-]C1=COCC=[NH+]O1  201 ± 9  217 ± 2
BOC1=CBOC(C)C1>>BOC1=C[BH2-][O+]=C(C)C1  159 ± 3  246 ± 3